Calculated reaction energies (gas phase, no zero-point energy; products apart; ±2 kJ/mol)

From NC/C=C(\O)CCS

| product | reaction energy (kJ/mol) |
|---|---|
| C=C(O)CCN.C=S | +137 |
| NCCC(=O)CCS | -24 |
| C=C(O)CCS.C=N | +115 |
| C/C(O)=C/CN.C=S | +113 |
| CCS.NCC=C=O | +100 |